Calculated reactions, lowest barriers found (gas phase, no zero-point energy; reactants and products apart)

{
  "reactant": "C=C=C(N)[C@H](C)C[C@@H](O)F",
  "reactions_kcal_mol": [
    {
      "product": "C=C[C@@]1(N)O[C@@H](F)C[C@H]1C",
      "reaction_energy": -25.0,
      "barrier": 31.5,
      "error": 0.7
    },
    {
      "product": "C=C=C(N)C(C)CC=O.F",
      "reaction_energy": 10.6,
      "barrier": 44.4,
      "error": 0.7,
      "type": "loss of hydrogen fluoride"
    },
    {
      "product": "C=CCC(O)F.CC#CN",
      "reaction_energy": 27.0,
      "barrier": 61.0,
      "error": 0.8
    },
    {
      "product": "C[C@H]1C(N)=CC[C@@H]1[C@@H](O)F",
      "reaction_energy": -32.0,
      "barrier": 100.2,
      "error": 0.7
    },
    {
      "product": "NC1=CCC[C@@H]1C[C@@H](O)F",
      "reaction_energy": -30.2,
      "barrier": 101.8,
      "error": 0.7
    }
  ]
}

* * *

{
  "reactant": "N#CC12OP1S2",
  "reactions_kcal_mol": [
    {
      "product": "N#CC(=O)P=S",
      "reaction_energy": -17.0,
      "barrier": 7.5,
      "error": 0.4
    }
  ]
}

* * *

{
  "reactant": "C[C@]12CN1[C@H]2F",
  "reactions_kcal_mol": [
    {
      "product": "C=N/C(C)=C/F",
      "reaction_energy": -18.8,
      "barrier": 38.0,
      "error": 0.4
    },
    {
      "product": "C=C(C)/N=C\\F",
      "reaction_energy": -28.7,
      "barrier": 42.4,
      "error": 0.4
    },
    {
      "product": "C[C@@H]1C=N[C@H]1F",
      "reaction_energy": -18.2,
      "barrier": 61.3,
      "error": 0.5
    },
    {
      "product": "C=C1CNC1F",
      "reaction_energy": -13.0,
      "barrier": 68.7,
      "error": 0.5
    },
    {
      "product": "CC1(CF)C=N1",
      "reaction_energy": -2.7,
      "barrier": 71.7,
      "error": 0.5
    }
  ]
}

* * *

{
  "reactant": "C=C=c1ooooc1=C.CC(Cl)=C(N)N",
  "reactions_kcal_mol": [
    {
      "product": "C=C[C@]1([C@](C)(Cl)C(=N)N)OOOOC1=C",
      "reaction_energy": -36.3,
      "barrier": 23.9,
      "error": 1.1,
      "type": "addition"
    }
  ]
}

* * *

{
  "reactant": "C1=CC2C=C2O1.NC(N)=C(F)Cl",
  "reactions_kcal_mol": [
    {
      "product": "N=C(N)[C@](F)(Cl)[C@@]12C[C@@H]1C=CO2",
      "reaction_energy": -88.3,
      "barrier": 1.4,
      "error": 0.8,
      "type": "addition"
    }
  ]
}

* * *

{
  "reactant": "S=C1O[C@H]1[C@@H]1CC[C@@H]1S",
  "reactions_kcal_mol": [
    {
      "product": "O=C(C=S)[C@@H]1CC[C@@H]1S",
      "reaction_energy": -18.1,
      "barrier": 50.0,
      "error": 0.6
    },
    {
      "product": "S=CCCCC1OC1=S",
      "reaction_energy": -4.4,
      "barrier": 69.5,
      "error": 0.6
    }
  ]
}